Computed reactions and their energies (gas phase, no zero-point energy; reactants and products apart; closed-shell steps only)

From F[C@H]1C[C@@H]1S
  C=CC(F)S   energy change -8.8 ± 0.3 kcal/mol
  FCCC=S   energy change -9.4 ± 0.3 kcal/mol
  FC/C=C/S   energy change -8.6 ± 0.3 kcal/mol
  CC(F)C=S   energy change -11.6 ± 0.3 kcal/mol
  F/C=C/CS   energy change -8.2 ± 0.3 kcal/mol
  F.SC1=CC1   energy change 32.6 ± 0.4 kcal/mol  (loss of hydrogen fluoride)
  F.SC1C=C1   energy change 35.2 ± 0.3 kcal/mol  (loss of hydrogen fluoride)

* * *

From BrCC1=NC1.S=C1C(Cl)N1S
  SN1[C@H](Cl)[C@H]1S[C@]1(CBr)C=N1   energy change -19.8 ± 0.8 kcal/mol  (addition)
  SN1[C@@H](Cl)[C@H]1S[C@@]1(CBr)C=N1   energy change -20.4 ± 0.8 kcal/mol  (addition)
  SN1C(Cl)=C1SC1(CBr)CN1   energy change 3.6 ± 0.8 kcal/mol  (addition)

* * *

From CCO/N=C/OC=C=S
  C=C.O=NCOC=C=S   energy change 40.7 ± 0.6 kcal/mol  (loss of ethylene)

* * *

From O=CC(C=O)CCl
  O=CO/C=C\CCl   energy change -2.6 ± 0.5 kcal/mol  ([1,3] shift of a group)
  C=CC=O.O=CCl   energy change 14.8 ± 0.5 kcal/mol
  C=C(C=O)C=O.Cl   energy change 13.0 ± 0.5 kcal/mol  (loss of hydrogen chloride)
  O=C/C(=C\O)CCl   energy change -6.4 ± 0.5 kcal/mol  ([1,3] hydrogen shift)
  O=C/C(=C/O)CCl   energy change -0.2 ± 0.5 kcal/mol  ([1,3] hydrogen shift)
  CC(Cl)(C=O)C=O   energy change -1.3 ± 0.5 kcal/mol